[1,5] hydrogen shift: 6 computed examples (electronic energies, gas phase; closed-shell steps only; ±2 kJ/mol)

barrier in kJ/mol
CN=C=C(C)/C=N\N | C/N=C\C(C)=C/N=N | 128
CC(=C=CO)N(C)C | CC(=C=C[O-])[NH+](C)C | 142
CC1=CN=C(F)CC1C | C[C@H]1C=NC(F)=C[C@@H]1C | 204
NCC#C[SiH3] | [NH3+]CC#C[SiH2-] | 267
C=C(N)C(=C)C1=NCC1 | C=C(N)/C(C)=C1\CC=N1 | 333
C/N=C1\C=CC(C)CN1 | CNC1=CC=C(C)CN1 | 350